Isomers by computed energy, kJ/mol (gas phase, electronic energies; best shapes found; ±3 kJ/mol)

| isomer | energy |
|---|---|
| C/C(CCC=O)=N/C=C\O | 0 |
| CC(CCC=O)/N=C/C=O | 2 |
| CC1=NC(C=O)OCCC1 | 5 |
| C/C(CCC=O)=N/C=C/O | 23 |
| CC(CCC=O)/N=C\C=O | 30 |
| CC(=C/CCO)/N=C/C=O | 42 |
| CC1=NC2(CO2)OCCC1 | 63 |
| CC1=CCCO[C@@H]2[C@H](O)N12 | 82 |

---

| isomer | energy |
|---|---|
| C=C1S[C@@H](C)O[C@@H]1C | 0 |
| C=C1CCOC(C)S1 | 6 |
| C=C[C@@H]1CO[C@H](C)S1 | 21 |
| C=CC(=C)SC(C)O | 54 |
| CC(O)SC1=CCC1 | 85 |

---

| isomer | energy |
|---|---|
| C=C(C)/C(=C/S(C)(=O)=O)CC | 0 |
| CC/C(=C\S(C)(=O)=O)C1CC1 | 40 |
| C/C=C(/C=S(C)(=O)O)C1CC1 | 218 |
| C=S(=O)(O)/C=C(\CC)C1CC1 | 238 |
| CS(=O)(O)=CC1(C2CC2)CC1 | 261 |

---

| isomer | energy |
|---|---|
| CC#C/N=C/N=C(/O)CC=O | 0 |
| CC#CN=C=NC(=O)CCO | 9 |
| CC#CN=C=NC1(O)CCO1 | 89 |
| C=C=C=N/C=N\C1(O)CCO1 | 137 |

---

| isomer | energy |
|---|---|
| N=C(/C=C\O)CC=O | 0 |
| N=C1CCO/C1=C/O | 17 |
| N=C1CCOC1C=O | 27 |
| C=CC(=N)C(O)C=O | 53 |
| N#CCCO/C=C/O | 70 |
| O[C@@H]1NC2=CCO[C@@H]21 | 164 |
| N=C=CCO/C=C\O | 165 |

---

| isomer | energy |
|---|---|
| C/C=C(\CN)NC(=O)Br | 0 |
| CC/C(CN)=N/C(=O)Br | 23 |
| CC/C(CN)=N\C(=O)Br | 24 |
| CCC1(NC(=O)Br)CN1 | 44 |
| [CH2-]/[NH+]=C(/CC)NC(=O)Br | 143 |

---

| isomer | energy |
|---|---|
| CC(=O)N[C@@H](C)[C@H](C)N | 0 |
| C[C@@H]1NC(C)(O)N[C@H]1C | 48 |
| CC(C)[C@H]1N[C@@](C)(O)N1 | 115 |

---

| isomer | energy |
|---|---|
| C[Si](C)(C)C1CC/C1=C/S(C)(=O)=O | 0 |
| C[Si](C)(C)/C(=C/S(C)(=O)=O)C1CC1 | 26 |
| C[Si](C)(C)C1=CCCOS(C)(=O)=C1 | 121 |

---

| isomer | energy |
|---|---|
| CC[C@@H]1C=NC=C(C)[C@@H]1C | 0 |
| CCC1C=NCC(C)=C1C | 5 |
| C=C1CNC=C(CC)C1C | 28 |
| CCC1=CN2C[C@@]2(C)[C@@H]1C | 75 |
| C=C(C)/N=C\C(=C\C)CC | 87 |

---

| isomer | energy |
|---|---|
| CC#CC(=O)NCN | 0 |
| CC(=O)C#CNCN | 74 |
| CC(O)=C=C=NCN | 103 |
| CC([O-])=C=C=NC[NH3+] | 230 |